Hydrogen transfer between molecules, calculated (electronic energies, gas phase; relative to separate molecules; closed-shell steps only; from a machine-learned potential)

barrier in kJ/mol
- O=[O+][O-].S=C=NCc1ccc(Cl)cc1 → [O-]OO.[S+]#C/N=C\c1ccc(Cl)cc1: 72 ± 9
- CC(C)CN=C=S.O=[O+][O-] → CC(C)/C=N\C#[S+].[O-]OO: 86 ± 9
- C=CN(C)C.CC(=O)NCN=C=S → C/C([O-])=N/CN=C=S.CC=[N+](C)C: 100 ± 4
- FCN=C=S.O=[O+][O-] → F/C=N/C#[S+].[O-]OO: 107 ± 9
- BO.O=[N+]([O-])CN=C=S → B[O-].O=[N+](O)CN=C=S: 187 ± 3
- COCCN=C=S.NN → COCC/N=C/[S-].N=[NH2+]: 247 ± 9